Isomers, calculated energies in kcal/mol (electronic energies, gas phase; best shapes found; machine-learned potential, ±0.6 kcal/mol)

N/C=C\C(=O)C(=O)F  0
N=CCC(=O)C(=O)F  13
N=C/C=C(/O)C(=O)F  19
O=C(F)C1(O)CC=N1  27